Calculated reaction path (gas phase, no zero-point energy; machine-learned potential, ±0.5 kcal/mol)

C=C(C)CCCC → C=C(C)C.C=CC (loss of propene)

Start (Å)
C 1.016 0.135 -1.978
C 0.318 0.825 -1.074
C 0.796 2.147 -0.550
C -0.992 0.322 -0.535
C -0.987 0.105 0.982
C 0.105 -0.842 1.470
C -0.022 -2.249 0.902
H 0.661 -0.816 -2.354
H 1.955 0.505 -2.367
H 0.037 2.917 -0.700
H 0.991 2.099 0.523
H 1.711 2.462 -1.048
H -1.773 1.050 -0.775
H -1.258 -0.605 -1.044
H -0.884 1.068 1.486
H -1.962 -0.292 1.275
H 0.068 -0.885 2.559
H 1.084 -0.433 1.207
H 0.129 -2.255 -0.177
H 0.717 -2.917 1.342
H -1.010 -2.663 1.105

Saddle point (Å), 59 kcal/mol above the start
C 1.245 -0.069 -1.049
C 0.303 0.995 -1.077
C 0.732 2.347 -0.591
C -1.027 0.601 -0.918
C -1.086 -0.068 0.920
C -0.006 -0.922 1.222
C -0.133 -2.407 1.003
H 1.008 -0.940 -1.655
H 2.300 0.188 -1.074
H -0.040 3.095 -0.757
H 0.935 2.311 0.487
H 1.647 2.677 -1.080
H -1.800 1.359 -0.890
H -1.329 -0.315 -1.412
H -1.141 0.871 1.458
H -2.053 -0.533 0.766
H 0.693 -0.599 1.985
H 0.964 -0.522 0.091
H -0.680 -2.612 0.080
H 0.842 -2.888 0.921
H -0.674 -2.893 1.817

Product (Å), 20 kcal/mol from the start
C 1.205 -0.367 -1.414
C 0.113 0.655 -1.511
C 0.464 2.027 -1.024
C -1.099 0.357 -1.989
C -0.716 0.357 2.032
C -0.156 -0.786 2.426
C -0.132 -2.038 1.608
H 0.877 -1.340 -1.772
H 2.073 -0.056 -1.999
H -0.373 2.715 -1.123
H 0.762 1.989 0.026
H 1.311 2.428 -1.582
H -1.876 1.107 -2.049
H -1.339 -0.639 -2.331
H -0.708 1.233 2.664
H -1.194 0.439 1.064
H 0.319 -0.830 3.400
H 1.536 -0.469 -0.378
H -0.644 -1.891 0.658
H 0.892 -2.351 1.402
H -0.614 -2.860 2.140

Changing bonds at start, saddle and product (Å; atoms numbered as listed): C4–C5 1.53, 1.96, 4.04; C6–H18 1.09, 1.54, 3.29; C1–H18 3.24, 1.26, 1.09